Easiest computed reactions found for C[Si](C)(C)CN=C=O, by partner (electronic energies, gas phase; relative to the pair in contact; products in contact; from a machine-learned potential, ±3 kJ/mol)

| partner | products | barrier (kJ/mol) | reaction energy (kJ/mol) |
|---|---|---|---|
| bromide | C[Si](C)(C)CBr.N#C[O-] | 120 | 66 |
| cyanomethanide | CC#N.C[Si](C)(C)/C=N\[C-]=O | 54 | 18 |
| methanethiolate | CS/C([O-])=N\C[Si](C)(C)C | 13 | -28 |
| acetaldehyde enolate | C[Si](C)(C)C/N=C(/[O-])CC=O | 24 | -28 |
| dihydrogen phosphate | C[Si](C)(C)COP(=O)(O)O.N#C[O-] | 140 | 73 |
| hydroxide | C[Si](C)(C)/C=N\[C-]=O.O | 18 | -6 |